Calculated reaction path (gas phase, electronic energies; ±0.4 kcal/mol)

O=C/C=C\CBr → O/C=C\C=C\Br ([1,5] hydrogen shift)

Start (Å)
C -0.09 0.99 -0.52
C -0.82 -0.13 -0.39
C -0.50 -1.28 0.49
Br -0.50 -2.91 -0.59
C 1.17 1.29 0.19
O 1.58 0.71 1.17
H -0.42 1.75 -1.22
H -1.72 -0.23 -0.99
H 0.46 -1.20 0.96
H -1.28 -1.44 1.24
H 1.76 2.11 -0.25

Saddle point (Å), 31.1 kcal/mol above the start
C -0.28 1.07 -0.42
C -0.77 -0.22 -0.60
C -0.44 -1.26 0.29
Br -0.72 -3.05 -0.31
C 0.86 1.22 0.37
O 1.31 0.30 1.13
H -0.54 1.86 -1.11
H -1.25 -0.47 -1.54
H 0.75 -0.73 0.71
H -0.75 -1.16 1.33
H 1.49 2.10 0.24

Product (Å), 6.5 kcal/mol from the start
C -0.20 0.97 -0.43
C -0.63 -0.39 -0.76
C -0.77 -1.36 0.14
Br -1.30 -3.10 -0.34
C 0.78 1.29 0.43
O 1.54 0.44 1.15
H -0.65 1.79 -0.98
H -0.87 -0.60 -1.79
H 1.33 -0.46 0.87
H -0.64 -1.24 1.21
H 1.07 2.32 0.60

Bond lengths, start to saddle to product (Å; atoms in order): C3-H9 1.08, 1.37, 2.40; O6-H9 2.23, 1.24, 0.96